Calculated reactions, lowest barriers found (electronic energies, gas phase; from a machine-learned potential, ±2 kJ/mol)

reaction, reaction energy, barrier (kJ/mol)
COC(=S)C12C=C1C2>>C=C=CC1=C(OC)S1  3  139
COC(=S)C12C=C1C2>>COC(=S)C1=CC=C1  -63  217
COC(=S)C12C=C1C2>>CC1=CC2(C1)SC2=O  -232  252